Isomers by computed energy, kJ/mol (electronic energies, gas phase; best shapes found)

CCC(=S)C(N)CC  0
C/C=C(\S)C(N)CC  8 ± 2
CC[C@H]1N[C@]1(S)CC  56 ± 2

CCC1=NC(C)=[O+][BH-]1C  0
CB[C@H]1N=C(C)O[C@H]1C  94 ± 3
CBC(=C/C)/N=C(/C)O  115 ± 3
CB/C(CC)=N/C(C)=O  117 ± 3
C=C(O)/N=C(/BC)CC  189 ± 3

C[C@H]1CCC(=N)[C@@]1(N)[SiH3]  0
C=C(C)C(N)([SiH3])C(C)=N  68 ± 3
CC1(C)CC(=N)C1(N)[SiH3]  73 ± 3
C=C(C)C(N)([SiH3])C(=C)N  87 ± 3
[CH-]=C([NH3+])C(N)([SiH3])C(=C)C  373 ± 3

CC/C=C(\[O-])C(O)C(C)C  0
CCCC(=O)C([O-])C(C)C  41 ± 2
CCC/C([O-])=C(\O)C(C)C  64 ± 2
CCCOC([C-]=O)C(C)C  208 ± 2

CN1[SiH2]C1(C)N  0
C=NC(C)(N)[SiH3]  6 ± 2
C=[NH+]C(C)(N)[SiH2-]  179 ± 2

C[C@H]1C(=S)CN[C@H]1Cl  0
CC1(Cl)CNC=C1S  8 ± 2
CC1(Cl)CNCC1=S  19 ± 2
C=NC/C(S)=C(\C)Cl  94 ± 2
C[C@]1(Cl)CN2C[C@@]21S  154 ± 2

CCC(C)/C(C)=N/N  0
CCC(C)/C(C)=N\N  7 ± 2
CC[C@H](C)[C@H](C)N=N  33 ± 2

CCC1=CC(C)(F)CO1  0
CC/C=C1/OCC1(C)F  102 ± 3
CCC#CC(C)(F)CO  120 ± 3

COC/C=C(\[O-])CO  0
COCCC(=O)C[O-]  62 ± 1
COCC/C(O)=C\[O-]  75 ± 1
COCC/C([O-])=C\O  79 ± 1
COC/C=C(\O)C[O-]  129 ± 1

CC(=O)CCC(=O)C(O)=S(C)(=O)[O-]  0
COC(C(=O)CCC(C)=O)S(=O)[O-]  4 ± 4
CC(=O)CCC(=O)C([O-])S(C)(=O)=O  8 ± 4
CC(=O)CC/C([O-])=C\OS(C)(=O)=O  32 ± 4
C/C([O-])=C\CC(=O)C(O)S(C)(=O)=O  66 ± 4
C=S(=O)([O-])C(O)C(=O)CCC(C)=O  71 ± 4